Reactions found by calculation (gas phase, electronic energies; products apart)

C=C[O:3][C:1]1([O-])C(C#N)=CC(=O)C=[CH:2]1 → C=C[O:3][CH:2]1C=C([O-])C=C(C#N)[C:1]1=O ([1,2] shift of a group): broken C1–O3; formed C2–O3; ΔE = 3.9 ± 0.9 kcal/mol, barrier 8.1 ± 0.9 kcal/mol


C[O:1][C:2]1([PH2:3])CC1 → C1C[C:2]1=[PH:3].C[OH:1] (loss of methanol): broken O1–C2, P3–H4; formed O1–H4; ΔE = 22.7 ± 0.4 kcal/mol, barrier 54.5 ± 0.4 kcal/mol

CO[C:1]1([PH2:2])C[CH2:3]1 → CO[C:1](C[CH3:3])=[PH:2] (rearrangement): broken C1–C3, P2–H4; formed C3–H4; ΔE = -16.9 ± 0.4 kcal/mol, barrier 59.7 ± 2.1 kcal/mol

CO[C:1]1(P)[CH2:2][CH2:3]1 → CO/[C:1](P)=[CH:2]/[CH3:3] (rearrangement): broken C1–C3, C2–H4; formed C3–H4; ΔE = -9.2 ± 0.4 kcal/mol, barrier 66.0 ± 0.5 kcal/mol

P[C:3]1([O:2][CH3:1])C[CH2:4]1 → P[C:3](C[CH2:4][CH3:1])=[O:2] (rearrangement): broken C1–O2, C3–C4; formed C1–C4; ΔE = -31.0 ± 0.4 kcal/mol, barrier 74.3 ± 2.0 kcal/mol

P[C:2]1(O[CH3:1])C[CH2:3]1 → P[C-:2](C[CH3:3])[O+]=[CH2:1] (rearrangement): broken C1–H4, C2–C3; formed C3–H4; ΔE = 35.9 ± 0.4 kcal/mol, barrier 77.0 ± 2.0 kcal/mol